Calculated barriers (gas phase, no zero-point energy; relative to separate molecules; closed-shell steps only; from a machine-learned potential)

CNN(C)C#CCBr
  C=C=C(Br)N(C)NC   activation energy 27 ± 1 kcal/mol  ([1,3] shift of a group)
  C=N.CN=C=CCBr   activation energy 35 ± 1 kcal/mol

CO/C=C(O)\N=C1/C=[NH+][CH-]1
  C[O+]1C=C(O)[N-]C(C=N)=C1   activation energy 17 ± 2 kcal/mol  ([1,7] shift of a group)
  CC1NC=C1/N=C(/O)C=O   activation energy 37 ± 2 kcal/mol  ([1,6] shift of a group)

C1SC2NN12.C=C1CC1(O)F
  O[C@@]1(F)C[C@@H]1CN1[C@@H]2SCN21   activation energy 47 ± 1 kcal/mol  (addition)

C=N[C@@H]1OC[C@H](C)O1
  C/N=C\OC(C)C=O   activation energy 70 ± 1 kcal/mol
  C=NC=O.CCC=O   activation energy 70 ± 1 kcal/mol
  C=CCOC(O)N=C   activation energy 70 ± 1 kcal/mol
  C=NC=O.CC(C)=O   activation energy 84 ± 1 kcal/mol  (loss of acetone)
  [CH]N[C@@H]1OC[C@H](C)O1   activation energy 84 ± 1 kcal/mol  ([1,2] hydrogen shift)
  CC/N=C\OCC=O   activation energy 85 ± 1 kcal/mol
  C1C[C@H]2CO[C@@H](N1)O2   activation energy 97 ± 1 kcal/mol

CCON=C=C(CO)OC
  CC=O.COC(C#N)CO   activation energy 16 ± 1 kcal/mol  (loss of acetaldehyde)
  C=O.CCONC#CCO   activation energy 61 ± 1 kcal/mol  (loss of formaldehyde)

CCOC(F)N=C(C)C
  CC(C)/N=C/F.CC=O   activation energy 49 ± 1 kcal/mol  (loss of acetaldehyde)
  C=C(C)/N=C/F.CCO   activation energy 56 ± 1 kcal/mol  (loss of ethanol)
  C=C.CC(C)=NC(O)F   activation energy 69 ± 1 kcal/mol  (loss of ethylene)
  C=C(C)NC(F)OCC   activation energy 70 ± 1 kcal/mol  ([1,3] hydrogen shift)
  C=O.CC(C)(C)/N=C/F   activation energy 94 ± 1 kcal/mol  (loss of formaldehyde)
  CC.CC(C)=NC(=O)F   activation energy 100 ± 1 kcal/mol  (loss of ethane)

C#CN(C#CC)C(C)CC
  C=C=NC#CC.C=CCC   activation energy 47 ± 1 kcal/mol
  C#CN=C=CC.C=CCC   activation energy 49 ± 1 kcal/mol
  C/C=C/C.C=C=NC#CC   activation energy 50 ± 1 kcal/mol
  C#CN1C(C)=C1C(C)CC   activation energy 71 ± 2 kcal/mol

CCCC([SiH3])CC=C=O
  CCCC([SiH2-])CCC#[O+]   activation energy 51 ± 2 kcal/mol  ([1,4] hydrogen shift)
  C=CC=O.CC/C=C/[SiH3]   activation energy 57 ± 2 kcal/mol
  CCC[C@@H]1C[C@H](C=O)[SiH2]1   activation energy 57 ± 1 kcal/mol
  C[C@@H]1C[C@H]([SiH3])C[C@@H]1C=O   activation energy 59 ± 1 kcal/mol
  CC[C@@H]1C(O)=CC[C@H]1[SiH3]   activation energy 72 ± 1 kcal/mol
  C[C@@H]1C[C@H]([SiH3])C[C@@H]1[C]O   activation energy 83 ± 1 kcal/mol
  CCCC([SiH3])CC#CO   activation energy 90 ± 1 kcal/mol

CN(C)C(CO)OCP
  C=P.CN(C)C(O)CO   activation energy 51 ± 1 kcal/mol
  CN(C)CP.O=CCO   activation energy 63 ± 1 kcal/mol
  C=[PH2]OC(CO)N(C)C   activation energy 72 ± 1 kcal/mol  ([1,2] shift of a group)
  CN(C)C(=O)CO.CP   activation energy 85 ± 2 kcal/mol
  C=O.CN(C)COCP   activation energy 100 ± 1 kcal/mol  (loss of formaldehyde)

S=C=C1N=CCCO1
  S=CC1=NC=CCO1   activation energy 58 ± 1 kcal/mol  ([1,5] hydrogen shift)
  C=CN=C=C=S.C=O   activation energy 63 ± 2 kcal/mol  (retro-[4+2] cycloaddition)
  C=C/C=N\C(O)=C=S   activation energy 71 ± 1 kcal/mol
  O=CC/C=N\C#CS   activation energy 72 ± 1 kcal/mol
  O=CCCN=C=C=S   activation energy 80 ± 2 kcal/mol

C[C@@H](N(C)O)[C@@](C)(O)F
  CC(=O)C(C)N(C)O.F   activation energy 42 ± 1 kcal/mol  (loss of hydrogen fluoride)
  C/N=C(/C)C(C)(O)F.O   activation energy 65 ± 1 kcal/mol  (loss of water)
  C=C(F)C(C)N(C)O.O   activation energy 81 ± 1 kcal/mol  (loss of water)

CC(O)(S)CN.Cc1nsc(=O)o1
  C[C@@](O)(CN)S[C@]1(C)NSC(=O)O1   activation energy 44 ± 1 kcal/mol  (addition)